Loss of propene, calculated barrier (gas phase, electronic energies; closed-shell steps only; machine-learned potential)

(barrier; kJ/mol)
C=CCC(Cl)C[SiH3] → C=CC.[SiH3]/C=C/Cl: 248 ± 2
CC=C=C(CC)CCC → C=CC.CCC#CCC: 241 ± 2
[C-]#[N+]CCC → C=CC.[C-]#[NH+]: 332 ± 1
C=C(C)C(=O)NC → C=CC.CN=C=O: 335 ± 2
BNC(C)(N)C(=C)C → BNC(C)=N.C=CC: 413 ± 2
[C-]#[N+]CC(C)C → C#[N+][CH2-].C=CC: 317 ± 2
C=CCC(Cl)COC(F)(F)F → C=CC.FC(F)(F)O/C=C/Cl: 267 ± 3
CCCOCF → C=CC.OCF: 293 ± 2
C=CCC(Cl)CC(C)=O → C=CC.CC(=O)/C=C/Cl: 246 ± 3
CCCN(/C=C/Cl)CC → C=CC.CC/N=C\CCl: 252 ± 3